Isomers, calculated energies in kcal/mol (gas phase, electronic energies; best shapes found; machine-learned potential, ±0.5 kcal/mol)

| isomer | energy |
|---|---|
| C=C1CP2CC12 | 0 |
| C=C1CPC1=C | 6 |
| C=C1P2CC12C | 10 |
| C1CC2=C1CP2 | 34 |

| isomer | energy |
|---|---|
| C=CC1=NCCC1=S | 0 |
| C=C=C1NCCC1=S | 22 |
| C=C=C1NCC=C1S | 23 |
| C#CC1=C(S)CCN1 | 24 |
| C=C=C1[NH+]=CCC1[S-] | 56 |
| C=C=C1[NH2+]CC=C1[S-] | 57 |

| isomer | energy |
|---|---|
| C[C@]1(O)CCC[C@]1(C)O | 0 |
| CCCC(C)(O)C(C)=O | 1 |
| C[C@H]1[C@@H](O)CC[C@]1(C)O | 3 |
| CC(=O)CCCC(C)O | 5 |

| isomer | energy |
|---|---|
| C=C(C=O)C(C)(C)N | 0 |
| CC(C)(N)C1CC1=O | 21 |
| CC1(C)N[C@]2(O)C[C@H]12 | 25 |

| isomer | energy |
|---|---|
| CCPC(C)=O | 0 |
| CCP1OC1C | 6 |
| CC/P=C(\C)O | 9 |
| C=C(O)PCC | 13 |

| isomer | energy |
|---|---|
| C[C@]12CCC(=O)[C@@H]1CCC2=O | 0 |
| CC12CCC(O)=C1CCC2=O | 3 |
| CCC1(C)C(=O)CCC1=C=O | 12 |
| C=CC(=C=O)C(C)(C=O)CC | 34 |